Calculated relative energies of isomers, kcal/mol (gas phase, no zero-point energy; best shapes found; ±0.6 kcal/mol)

FC/C=C1\CCCCO1  0
FC/C=C\C1CCCO1  7
OCCCC=C=CCF  27
OCCC/C=C1\CC1F  35